Lowest calculated barriers found (gas phase, no zero-point energy; products apart; closed-shell steps only; from a machine-learned potential)

reaction, reaction energy, barrier (kJ/mol)
O=C1CC2(/C=N/O)[BH2-][S+]12>>O=C1CC(/C=N/O)BS1  -147 ± 3  70 ± 3
O=C1CC2(/C=N/O)[BH2-][S+]12>>C=C=O.O/N=C/C1=[S+][BH2-]1  167 ± 3  205 ± 3
O=C1CC2(/C=N/O)[BH2-][S+]12>>O=N/C=C1/[BH2-][SH+]C(=O)C1  86 ± 3  253 ± 3
O=C1CC2(/C=N/O)[BH2-][S+]12>>N#CC12[BH2-][S+]1C(=O)C2.O  -110 ± 3  263 ± 3
C[C@]1(O)PCO[C@H]1N>>CC1=PCOC1N.O  38 ± 2  209 ± 2
C[C@]1(O)PCO[C@H]1N>>CC(O)(C=N)PCO  43 ± 2  220 ± 2
C[C@]1(O)PCO[C@H]1N>>C[C@@]1(O)[C@H](N)P1CO  54 ± 2  231 ± 2
C[C@]1(O)PCO[C@H]1N>>C=P[C@](C)(O)[C@H](N)O  44 ± 2  242 ± 2
C[C@]1(O)PCO[C@H]1N>>CC(=O)C(N)OCP  42 ± 2  332 ± 2
CONC(C)C=N>>CC(=N)C=N.CO  -105 ± 2  230 ± 2
CONC(C)C=N>>CC=N.COC=N  -109 ± 2  265 ± 2
CONC(C)C=N>>C/C=N\C=N.CO  -79 ± 2  294 ± 9
CONC(C)C=N>>CON/C(C)=C/N  3 ± 2  303 ± 2
CONC(C)C=N>>CNC(C=N)OC  -111 ± 2  353 ± 2
C/C=C(\N)C(F)=C(CC)CC>>CCC(=N)C(F)=C(CC)CC  -10 ± 3  274 ± 3
NN=C1CC(Cl)C1>>Cl.N/N=C1\C=CC1  94 ± 2  262 ± 2
NN=C1CC(Cl)C1>>CC(Cl)C[C]N=N  65 ± 2  290 ± 2
NN=C1CC(Cl)C1>>NNC1=CC(Cl)C1  34 ± 2  352 ± 2
C=C=C1CC[C@H]1[C@@H](C)[SiH3]>>CC#CCC/C=C(/C)[SiH3]  -37 ± 3  188 ± 3
C=C=C1CC[C@H]1[C@@H](C)[SiH3]>>C=C=CCC/C=C(/C)[SiH3]  -19 ± 3  351 ± 3
N#CC1=NC(CCl)C1>>C=C(C#N)/N=C/CCl  -28 ± 2  144 ± 2
N#CC1=NC(CCl)C1>>C=C1CC(C#N)=N1.Cl  76 ± 2  282 ± 2
N#CC1=NC(CCl)C1>>N=C=C1CC(CCl)=N1  114 ± 2  421 ± 2
C=CC(=O)SC#CC(F)Cl>>O=C=CCC(=C=S)C(F)Cl  -43 ± 3  108 ± 3
C=CC(=O)SC#CC(F)Cl>>C=C=C=O.FC(Cl)C=C=S  130 ± 3  218 ± 3
C=CC(=O)SC#CC(F)Cl>>C=C/C(O)=[S+]/[C-]=C=C(F)Cl  205 ± 3  238 ± 3
C=CC(=O)SC#CC(F)Cl>>C=CC(=O)S[C]/C(Cl)=C/F  102 ± 3  249 ± 9
C=CC(=O)SC#CC(F)Cl>>C=C=C(O)SC#CC(F)Cl  137 ± 3  316 ± 3